Isomers by computed energy, kJ/mol (gas phase, no zero-point energy; best shapes found; from a machine-learned potential, ±2 kJ/mol)

C[C@@]1(N)CCC[C@H]1Cl < C=C[C@@](C)(N)[C@@H](C)Cl < C[C@@H](Cl)[C@@]1(N)C[C@@H]1C < C[C@@H]1N[C@@]1(C)[C@@H](C)Cl
0, 68, 83, 101